Calculated reactions (electronic energies, gas phase; relative to separate molecules; ±3 kJ/mol)

N=C1S[C@H]2S[C@@H]12.[SiH3][SiH]1C=C1

| product | barrier (kJ/mol) |
|---|---|
| C1=C[SiH]1[SiH2]N[C@@H]1S[C@H]2S[C@H]21 | 207 |
| C1[C@@H]2[Si@H]1[SiH2]N[C@@]21S[C@H]2S[C@H]21 | 207 |

CC(=O)CP.CN1B2CC21

| product | barrier (kJ/mol) |
|---|---|
| C/N=C/CB=[PH2]CC(C)=O | 81 |

CN1[C@H]2B[C@H]21

| product | barrier (kJ/mol) |
|---|---|
| B=C/C=N/C | 98 |
| BC1[C]N1C | 231 |